Computed reactant, transition state and product (electronic energies, gas phase; from a machine-learned potential, ±0.7 kcal/mol)

C=C1CN=C(N)/C1=C/O → CC1=C(C=O)C(N)=NC1 ([1,5] hydrogen shift)

Reactant (Å):
C -0.33 -1.68 -1.47
C 0.23 -0.78 -0.66
C 1.70 -0.71 -0.29
N 1.81 0.17 0.87
C 0.66 0.70 1.08
N 0.44 1.65 2.05
C -0.39 0.28 0.14
C -1.58 0.89 -0.01
O -2.50 0.60 -0.96
H 0.29 -2.41 -1.98
H -1.40 -1.77 -1.63
H 2.30 -0.30 -1.11
H 2.11 -1.69 -0.06
H -0.46 1.60 2.50
H 1.20 1.72 2.70
H -1.89 1.72 0.61
H -2.11 -0.03 -1.58

Transition state (Å), 23 kcal/mol above it:
C -0.55 -1.37 -1.59
C 0.13 -0.77 -0.53
C 1.60 -0.76 -0.21
N 1.79 0.14 0.93
C 0.64 0.65 1.20
N 0.44 1.61 2.16
C -0.45 0.17 0.34
C -1.55 0.88 -0.14
O -2.22 0.48 -1.15
H 0.04 -1.85 -2.37
H -1.47 -1.91 -1.35
H 2.19 -0.42 -1.07
H 1.95 -1.76 0.04
H -0.44 1.57 2.65
H 1.23 1.74 2.77
H -1.78 1.87 0.26
H -1.45 -0.32 -1.72

Product (Å), at -10 kcal/mol:
C -0.49 -1.35 -1.75
C 0.13 -0.60 -0.62
C 1.55 -0.79 -0.17
N 1.76 0.11 0.95
C 0.65 0.74 1.12
N 0.48 1.74 2.05
C -0.41 0.35 0.18
C -1.76 0.90 0.09
O -2.63 0.47 -0.64
H 0.27 -1.84 -2.35
H -1.18 -2.10 -1.37
H 2.24 -0.56 -0.98
H 1.74 -1.82 0.13
H -0.43 1.82 2.46
H 1.23 1.78 2.73
H -1.97 1.77 0.74
H -1.08 -0.68 -2.37

Changing bonds at start, saddle and product (Å; atoms numbered as listed): O9–H17 0.96, 1.25, 2.59; C1–H17 2.43, 1.39, 1.09


N[C@H]1C=CC[C@@H]2NCN[C@@H]12 → C1=C[C@@H]2NCN[C@H]2C=C1.N (loss of ammonia)

Reactant (Å):
N 1.38 -1.73 -0.51
C -0.05 -1.52 -0.32
C -0.46 -1.79 1.11
C -0.72 -0.84 2.01
C -0.59 0.64 1.75
C 0.19 0.83 0.47
N 0.22 2.16 -0.13
C 0.72 1.84 -1.46
N 0.20 0.50 -1.85
C -0.38 -0.06 -0.62
H 1.61 -2.71 -0.39
H 1.62 -1.48 -1.46
H -0.66 -2.16 -0.97
H -0.55 -2.83 1.40
H -1.02 -1.14 3.01
H -1.59 1.09 1.66
H -0.10 1.13 2.59
H 1.22 0.53 0.64
H -0.73 2.50 -0.21
H 0.45 2.60 -2.19
H 1.81 1.78 -1.40
H -0.52 0.61 -2.55
H -1.47 0.04 -0.62

Transition state (Å), 64 kcal/mol above it:
N 1.36 -1.43 0.46
C 0.00 -1.50 -0.21
C -0.95 -1.73 0.93
C -0.93 -0.72 1.85
C -0.09 0.43 1.69
C 0.22 0.90 0.30
N -0.20 2.18 -0.30
C 0.23 1.95 -1.69
N 0.28 0.46 -1.94
C -0.30 -0.09 -0.72
H 1.63 -2.33 0.83
H 2.08 -1.05 -0.14
H 0.01 -2.27 -0.98
H -1.51 -2.65 1.03
H -1.46 -0.86 2.79
H -0.03 1.15 2.50
H 1.06 -0.65 1.32
H 1.31 0.95 0.16
H -1.21 2.23 -0.26
H -0.44 2.46 -2.39
H 1.23 2.35 -1.82
H -0.29 0.23 -2.74
H -1.39 -0.03 -0.72

Product (Å), at 14 kcal/mol:
N 2.57 -1.93 -0.89
C -0.53 -1.44 0.12
C -1.07 -1.58 1.34
C -1.62 -0.42 2.07
C -1.29 0.83 1.72
C -0.30 0.97 0.60
N -0.19 2.22 -0.14
C 0.58 1.79 -1.30
N 0.33 0.33 -1.53
C -0.60 -0.06 -0.47
H 3.54 -1.73 -1.11
H 2.02 -1.13 -1.20
H -0.13 -2.27 -0.44
H -1.13 -2.55 1.81
H -2.27 -0.60 2.91
H -1.62 1.70 2.27
H 2.50 -1.96 0.11
H 0.70 0.74 0.99
H -1.12 2.49 -0.44
H 0.34 2.39 -2.18
H 1.64 1.92 -1.08
H -0.09 0.19 -2.44
H -1.65 0.10 -0.78

Changing bonds at start, saddle and product (Å; atoms numbered as listed): N1–C2 1.46, 1.52, 3.30; C5–H17 1.09, 1.62, 4.97; N1–H17 4.47, 1.20, 1.01